Isomers, calculated energies in kcal/mol (gas phase, no zero-point energy; best shapes found; from a machine-learned potential, ±0.5 kcal/mol)

| isomer | energy |
|---|---|
| C/C=N/C(Cl)=C/CN | 0.0 |
| CC/N=C(/Cl)C1CN1 | 14.2 |
| C=[NH+][CH-]/C(Cl)=N\CC | 23.6 |

---

| isomer | energy |
|---|---|
| OCC1NCON1 | 0.0 |
| NOC/N=C/CO | 10.0 |
| NOCN/C=C/O | 13.5 |